Calculated reactions (electronic energies, gas phase; ±2 kJ/mol)

Reactant: NC1CCN1C1=NC1
Product: N=CCC/N=C1/CN1
Barrier: 102 kJ/mol

Reactant: NC1CCN1C1=NC1
Product: N=CCCNC1=NC1
Barrier: 173 kJ/mol

Reactant: NC1CCN1C1=NC1
Product: NC1CCN1C1=CN1
Barrier: 239 kJ/mol